Calculated barriers (gas phase, no zero-point energy; relative to the pair in contact; machine-learned potential)

C=C[O-:2].O=S(=O)(Cl)[CH2:1]C1CC1 → C=C[OH:2].O=S([O-])(Cl)=[CH:1]C1CC1 (hydrogen transfer between molecules): broken C1–H3; formed H3–O2; barrier 2.5 ± 0.8 kcal/mol

C=C[O-:5].O=[S:2](=O)(Cl)[CH2:1]C1[CH2:3][CH2:4]1 → C=C[O:5][CH2:4]C1[CH2:1][CH2:3]1.O=[S:2]([O-])Cl (exchange): broken C1–S2, C3–C4; formed C1–C3, C4–O5; barrier 74.1 ± 2.1 kcal/mol

C=C[O-:3].O=S(=O)(Cl)CC1[CH2:1][CH2:2]1 → C=C[O:3][CH2:2]C(CS(=O)(=O)Cl)[CH2-:1] (two become one): broken C1–C2; formed C2–O3; barrier 76.5 ± 2.1 kcal/mol


C=C[O-:4].O=[S:2](=O)(Cl)[CH2:1][NH2:3] → C=C[OH:4].O=[S:2]([O-])Cl.[CH2:1]=[NH:3] (fragmentation): broken C1–S2, N3–H5; formed H5–O4; barrier 0.8 ± 0.6 kcal/mol

C=C[O-:5].O=[S:2](=O)([CH2:1][NH2:4])[Cl:3] → C=C[OH:5].O=[S:2]=O.[CH2:1]=[NH:4].[Cl-:3] (fragmentation): broken C1–S2, S2–Cl3, N4–H6; formed H6–O5; barrier 0.8 ± 0.6 kcal/mol

C=C[O-:2].N[CH2:1]S(=O)(=O)Cl → C=C[OH:2].N[CH:1]=S(=O)([O-])Cl (hydrogen transfer between molecules): broken C1–H3; formed H3–O2; barrier 6.0 ± 0.6 kcal/mol

N[CH2:1]S(=O)(=O)Cl.[O-]C=[CH2:2] → N[CH:1]=S(=O)([O-])Cl.O=C[CH3:2] (hydrogen transfer between molecules): broken C1–H3; formed H3–C2; barrier 13.6 ± 0.6 kcal/mol

C=C[O-:3].NC[S:1](=O)(=O)[Cl:2] → C=C[O:3][S:1](=O)(=O)CN.[Cl-:2] (substitution at sulfur): broken S1–Cl2; formed S1–O3; barrier 23.1 ± 0.6 kcal/mol


C=C[O-:2].N#Cc1ccc([CH2:1]S(=O)(=O)Cl)cc1 → C=C[OH:2].N#Cc1ccc([CH-:1]S(=O)(=O)Cl)cc1 (hydrogen transfer between molecules): broken C1–H3; formed H3–O2; barrier 5.7 ± 1.1 kcal/mol